Computed reactions, easiest found (electronic energies, gas phase; relative to separate molecules; ±0.04 eV)

reactant: C=C1NN1CC.CN(C)C(N)=O
product: CCN1N=C1CC(N)(O)N(C)C
barrier: 1.48 eV
reaction energy: +0.35 eV

reactant: C=C1NN1CC.CN(C)C(N)=O
product: CCN1N=C1COC(N)N(C)C
barrier: 3.02 eV
reaction energy: +0.93 eV